Computed barriers and reaction energies (gas phase, no zero-point energy; products apart; from a machine-learned potential, ±0.6 kcal/mol)

C/N=C\C[C:1](C)([F:2])[NH:3]F>>C/N=C\C/[C:1](C)=[N:3]/F.[FH:2]
broken C1–F2, N3–H4; formed F2–H4
Ea = 44.4 kcal/mol, energy change 4.9 kcal/mol

C/N=C\C[C:1](NF)([CH3:2])[F:3]>>C/N=C\C[C:1](NF)=[CH2:2].[FH:3]
broken C1–F3, C2–H4; formed F3–H4
Ea = 53.7 kcal/mol, energy change 20.1 kcal/mol

C/[N:1]=C\[CH2:2][C:3](C)(F)[NH:4]F>>C/[C:3](F)=[N:4]/F.C[NH:1]C=[CH2:2]
broken C2–C3, N4–H5; formed N1–H5
Ea = 57.2 kcal/mol, energy change 16.4 kcal/mol

C/N=C\[CH2:1][C:2](C)(NF)[F:3]>>C/N=C\[CH:1]=[C:2](/C)NF.[FH:3]
broken C1–H4, C2–F3; formed F3–H4
Ea = 67.4 kcal/mol, energy change 14.9 kcal/mol

C/N=C\C[C:1](F)([CH3:2])[NH:3][F:4]>>C/N=C\C[C:1](F)=[NH:3].[CH3:2][F:4]
broken C1–C2, N3–F4; formed C2–F4
Ea = 84.8 kcal/mol, energy change -21.3 kcal/mol